[1,2] shift of a group, calculated barrier (gas phase, no zero-point energy; closed-shell steps only)

barrier in kcal/mol
CC(=[OH+])C#N → [C-]#[N+]C(C)=[OH+]: 51.1 ± 0.4
CCC(OC(C)=O)[N+](=O)[O-] → CCC(ON=O)OC(C)=O: 57.6 ± 0.7
C#C[Si](C)(C)C(S)Br → C#C[Si](C)(C)[CH-][SH+]Br: 39.4 ± 0.6
CC(C)c1c[n+](C)[c-]n1C → Cc1nc(C(C)C)cn1C: 58.5 ± 0.7
C[C@H](N)[C@@H]1NC(=C=O)O1 → C[C@H](N)[C@@H]1[NH+]=C=C([O-])O1: 34.4 ± 0.7
CC1(CCl)C=CBO1 → CC1C=[BH-][O+]=C1CCl: 60.1 ± 0.6
CC(=O)OC(C)[N+](=O)[O-] → CC(=O)OC(C)ON=O: 58.0 ± 0.6
CSOSC1CCO1 → CSO[S+]1[CH-]CCO1: 42.7 ± 0.6
FS[C@H]1OS[C@@]2(Br)C[C@@H]1O2 → FSC1O[S+]2OC1C[C-]2Br: 43.7 ± 0.7
CC(=[OH+])C(C)(C)C → C[C+](C)C(C)(C)O: 20.9 ± 0.3
CN1CP(F)C(N)O1 → CN1CP(F)(=CN)O1: 42.0 ± 0.6
CC(=O)OC(C[N+](=O)[O-])C(F)F → CC(=O)OC(CON=O)C(F)F: 69.0 ± 0.8